Computed reactions, easiest found (electronic energies, gas phase; reactants and products apart; closed-shell steps only; ±3 kJ/mol)

Reactant: CSCC(N)F.N=COCC=O
Product: CSC[C@H](F)N[C@@H](O)COC=N
Barrier: 159 kJ/mol
Reaction energy: -48 kJ/mol

Reactant: CSCC(N)F.N=COCC=O
Product: CSCC(F)NC=N.O=CCO
Barrier: 210 kJ/mol
Reaction energy: 3 kJ/mol

Reactant: CSCC(N)F.N=COCC=O
Product: CSCC(F)NCC=O.N=CO
Barrier: 282 kJ/mol
Reaction energy: -5 kJ/mol

Reactant: CSCC(N)F.N=COCC=O
Product: CSC[C@](N)(F)[C@H](O)COC=N
Barrier: 371 kJ/mol
Reaction energy: -63 kJ/mol

Reactant: ClCC1=C[C@H]2O[C@H]2N1
Product: N=C(/C=C\C=O)CCl
Barrier: 83 kJ/mol
Reaction energy: -31 kJ/mol

Reactant: ClCC1=C[C@H]2O[C@H]2N1
Product: O=C1C=C(CCl)NC1
Barrier: 167 kJ/mol
Reaction energy: -125 kJ/mol

Reactant: ClCC1=C[C@H]2O[C@H]2N1
Product: OC1C=CC(CCl)=N1
Barrier: 247 kJ/mol
Reaction energy: -67 kJ/mol

Reactant: C=C[C@@H]([C@@H](C)F)[C@H](C)O
Product: C/C=C/C(C)F.C=CO
Barrier: 247 kJ/mol
Reaction energy: 94 kJ/mol

Reactant: C=C[C@@H]([C@@H](C)F)[C@H](C)O
Product: C=CC(C=C)C(C)O.F
Barrier: 262 kJ/mol
Reaction energy: 69 kJ/mol

Reactant: C=C[C@@H]([C@@H](C)F)[C@H](C)O
Product: C/C=C/C(C)O.C=CF
Barrier: 273 kJ/mol
Reaction energy: 112 kJ/mol

Reactant: C=C[C@@H]([C@@H](C)F)[C@H](C)O
Product: C[C@@H](F)[C@@H]1[C@@H](C)O[C@H]1C
Barrier: 284 kJ/mol
Reaction energy: 15 kJ/mol

Reactant: C=C[C@@H]([C@@H](C)F)[C@H](C)O
Product: C[C@@H](F)C1[C@H](C)O[C@H]1C
Barrier: 289 kJ/mol
Reaction energy: 20 kJ/mol

Reactant: C=C[C@@H]([C@@H](C)F)[C@H](C)O
Product: C=C/C(=C/C)C(C)F.O
Barrier: 291 kJ/mol
Reaction energy: 52 kJ/mol

Reactant: C=C[C@@H]([C@@H](C)F)[C@H](C)O
Product: C[C@@H](F)[C@@H]1CCO[C@H]1C
Barrier: 316 kJ/mol
Reaction energy: -41 kJ/mol

Reactant: C=C[C@@H]([C@@H](C)F)[C@H](C)O
Product: C[C@H](O)[C@H]1[C@H](C)C[C@H]1F
Barrier: 424 kJ/mol
Reaction energy: 15 kJ/mol

Reactant: CC1(C(=O)Cl)OC=NO1.O=C(F)C(O)Cl
Product: C[C@]1(O/C(F)=C(/O)Cl)ON=CO[C@]1(O)Cl
Barrier: 315 kJ/mol
Reaction energy: 110 kJ/mol

Reactant: CC1(C(=O)Cl)OC=NO1.O=C(F)C(O)Cl
Product: O=C(Cl)[C@]1(C[C@](O)(F)[C@@H](O)Cl)OC=NO1
Barrier: 358 kJ/mol
Reaction energy: -31 kJ/mol